Calculated reactions and barriers (gas phase, electronic energies; reactants and products apart; closed-shell steps only; from a machine-learned potential)

reactant: CC(NO)[C:1](=[NH:2])[Br:3]
product: CC(NO)[C:1]#[N:2].[BrH:3]
bonds: broken C1-Br3, N2-H4; formed Br3-H4
barrier: 149 ± 2 kJ/mol
reaction energy: +29 ± 2 kJ/mol

reactant: C[CH:1](NO)[C:2](=N)[Br:3]
product: C[C:1](NO)=[C:2]=N.[BrH:3]
bonds: broken C1-H4, C2-Br3; formed Br3-H4
barrier: 185 ± 2 kJ/mol
reaction energy: +144 ± 2 kJ/mol

reactant: C[CH:1](C(=N)Br)[NH:2][OH:3]
product: C[C:1](C(=N)Br)=[NH:2].[OH2:3]
bonds: broken C1-H4, N2-O3; formed O3-H4
barrier: 260 ± 2 kJ/mol
reaction energy: -112 ± 2 kJ/mol

reactant: CC(N[OH:1])[C:2](Br)=[NH:3]
product: C[C@H]1N[O:1][C@:2]1(Br)[NH2:3]
bonds: broken O1-H4; formed O1-C2, N3-H4
barrier: 284 ± 2 kJ/mol
reaction energy: +30 ± 2 kJ/mol

reactant: C[CH:1]([NH:2][OH:3])[C:4](=N)Br
product: C[CH:1]=[NH:2].N=[C:4](Br)[OH:3]
bonds: broken C1-C4, N2-O3; formed O3-C4
barrier: 289 ± 2 kJ/mol
reaction energy: -89 ± 2 kJ/mol

reactant: N=C(Br)[CH:2]([CH3:1])[NH:3]O
product: N=C(Br)[CH:2]=[CH2:1].O[NH2:3]
bonds: broken C1-H4, C2-N3; formed N3-H4
barrier: 313 ± 2 kJ/mol
reaction energy: +87 ± 2 kJ/mol

reactant: C[NH:1]C1CCN1.NSC[S:2][CH:3]=O
product: C[N:1](C1CCN1)[CH:3]=O.NSC[SH:2]
bonds: broken N1-H4, S2-C3; formed N1-C3, H4-S2
barrier: 91 ± 4 kJ/mol
reaction energy: -37 ± 4 kJ/mol

reactant: C[NH:1]C1CCN1.NSCS[CH:2]=[O:3]
product: C[N:1]([C@H]1CCN1)[C@H:2](SCSN)[OH:3]
bonds: broken N1-H4; formed N1-C2, H4-O3
barrier: 165 ± 4 kJ/mol
reaction energy: -7 ± 4 kJ/mol

reactant: C[C@H]1O[C@H:1]([Br:2])[S:3]1
product: CC1O[CH-:1][S+:3]1[Br:2]
bonds: broken C1-Br2; formed Br2-S3
barrier: 142 ± 2 kJ/mol
reaction energy: +91 ± 2 kJ/mol

reactant: C[C@H:1]1[O:2][C@H:3](Br)[S:4]1
product: Br[CH:3]=[S:4].C[CH:1]=[O:2]
bonds: broken C1-S4, O2-C3
barrier: 143 ± 2 kJ/mol
reaction energy: +36 ± 2 kJ/mol

reactant: C[C@H:1]1[O:2][C@H:3](Br)[S:4]1
product: Br[CH:3]=[O:2].C[CH:1]=[S:4]
bonds: broken C1-O2, C3-S4
barrier: 169 ± 2 kJ/mol
reaction energy: +18 ± 2 kJ/mol

reactant: C[CH:1]1CC1=O.[O-][C:4]12[N+](Br)=[S:2]1#[C:3]2
product: C[C@:1]1([C@H:3]2[S:2]N(Br)[C:4]2=O)CC1=O
bonds: broken C1-H5, S2-C4; formed C1-C3, H5-C3
barrier: 52 ± 3 kJ/mol
reaction energy: -317 ± 3 kJ/mol

reactant: N1O[CH2:4][O:3][NH:2]C1=[CH2:1]
product: N(O[CH:4]=[O:3])C([CH3:1])=[NH:2]
bonds: broken N2-O3, C4-H5; formed C1-H5
barrier: 150 ± 3 kJ/mol
reaction energy: -255 ± 2 kJ/mol

reactant: C1ON[C:2](=[CH2:1])[NH:4][O:3]1
product: C1ON[C:2]2([CH2:1][NH:4]2)[O:3]1
bonds: broken O3-N4; formed C1-N4, C2-O3
barrier: 196 ± 9 kJ/mol
reaction energy: -85 ± 2 kJ/mol

reactant: C1ONC(=[CH2:1])[NH:2]O1
product: C1ONC([CH3:1])=[N:2]O1
bonds: broken N2-H3; formed C1-H3
barrier: 216 ± 3 kJ/mol
reaction energy: -66 ± 2 kJ/mol

reactant: O=C=C=CO/P=C1/C=C2C(=N1)[NH:2][S:1]2
product: O=C=C=C/[O+]=P/C1=NC(=[NH:2])C([S-:1])=C1
bonds: broken S1-N2
barrier: 93 ± 9 kJ/mol
reaction energy: -1 ± 9 kJ/mol

reactant: O=C=C=CO/P=C1/C=C2C(=N1)[NH:2][S:1]2
product: O=C=C=C/[O+]=P\C1=NC(=[NH:2])C([S-:1])=C1
bonds: broken S1-N2
barrier: 93 ± 9 kJ/mol
reaction energy: -1 ± 9 kJ/mol

reactant: BrCO[CH:2](N=[CH2:1])[Cl:3]
product: BrCO/[CH:2]=N/[CH2:1][Cl:3]
bonds: broken C2-Cl3; formed C1-Cl3
barrier: 136 ± 2 kJ/mol
reaction energy: -25 ± 2 kJ/mol

reactant: Cl[CH:2](N=[CH2:1])[O:3][CH2:4][Br:5]
product: Cl/[CH:2]=N/[CH2:1][Br:5].[O:3]=[CH2:4]
bonds: broken C2-O3, C4-Br5; formed C1-Br5
barrier: 179 ± 2 kJ/mol
reaction energy: +63 ± 2 kJ/mol

reactant: Cl[CH:2](N=[CH2:1])[O:3][CH2:4]Br
product: Br[CH:4]=[O:3].Cl/[CH:2]=N/[CH3:1]
bonds: broken C2-O3, C4-H5; formed C1-H5
barrier: 185 ± 2 kJ/mol
reaction energy: +11 ± 2 kJ/mol

reactant: Cl[CH:2](N=[CH2:1])[O:3][CH2:4]Br
product: Br[CH:4]=[O:3].Cl/[CH:2]=N\[CH3:1]
bonds: broken C2-O3, C4-H5; formed C1-H5
barrier: 188 ± 2 kJ/mol
reaction energy: +1 ± 2 kJ/mol

reactant: C=N[CH:1]([Cl:2])[O:3][CH2:4]Br
product: Br[CH2:4][Cl:2].C=N[CH:1]=[O:3]
bonds: broken C1-Cl2, O3-C4; formed Cl2-C4
barrier: 300 ± 2 kJ/mol
reaction energy: +33 ± 2 kJ/mol

reactant: C[N:3]([CH2:2]C(CF)=[CH2:1])[CH3:4]
product: C[N:3]=[CH2:4].FCC([CH3:1])=[CH2:2]
bonds: broken C2-N3, C4-H5; formed C1-H5
barrier: 230 ± 2 kJ/mol
reaction energy: +59 ± 2 kJ/mol

reactant: CN(C)C[C:2](=[CH2:1])[CH2:3]F
product: CN(C)C[C@H:2]1[CH2:1][C@H:3]1F
bonds: broken C3-H4; formed C1-C3, C2-H4
barrier: 350 ± 2 kJ/mol
reaction energy: +39 ± 2 kJ/mol

reactant: CN(C[C:2](CF)=[CH2:1])[CH3:3]
product: CN1C[CH:2](CF)[CH2:1][CH2:3]1
bonds: broken C3-H4; formed C1-C3, C2-H4
barrier: 459 ± 2 kJ/mol
reaction energy: -73 ± 2 kJ/mol

reactant: C=CC(C)[C:1](C[NH2:3])=[S:2]
product: C=C[C@H](C)[C@@:1]1([SH:2])C[NH:3]1
bonds: broken N3-H4; formed C1-N3, S2-H4
barrier: 181 ± 2 kJ/mol
reaction energy: +55 ± 2 kJ/mol

reactant: CC(C(=S)C[NH2:3])[CH:2]=[CH2:1]
product: C[C@@H]1C(=S)C[NH:3][C@H:2]1[CH3:1]
bonds: broken N3-H4; formed C1-H4, C2-N3
barrier: 226 ± 2 kJ/mol
reaction energy: -71 ± 2 kJ/mol

reactant: CC(C(=S)C[NH2:3])[CH:2]=[CH2:1]
product: C[C@@H]1C(=S)C[NH:3][C@@H:2]1[CH3:1]
bonds: broken N3-H4; formed C1-H4, C2-N3
barrier: 232 ± 2 kJ/mol
reaction energy: -64 ± 2 kJ/mol

reactant: C=CC(C)C(=[S:1])[CH2:2]N
product: C=CC(C)/C([SH:1])=[CH:2]\N
bonds: broken C2-H3; formed S1-H3
barrier: 235 ± 2 kJ/mol
reaction energy: -8 ± 2 kJ/mol

reactant: C[CH:3](C(CN)=[S:4])[CH:2]=[CH2:1]
product: C/[CH:3]=C(/CN)[SH:4].[CH:1]#[CH:2]
bonds: broken C1-H5, C2-C3; formed S4-H5
barrier: 266 ± 2 kJ/mol
reaction energy: +160 ± 2 kJ/mol

reactant: C=CC(C)[C:1](=S)[CH2:2][NH2:3]
product: C=CC(C)[CH:1]=S.[CH2:2]=[NH:3]
bonds: broken C1-C2, N3-H4; formed C1-H4
barrier: 298 ± 9 kJ/mol
reaction energy: +108 ± 2 kJ/mol

reactant: CCO/[C:3](=C/[NH2:4])N(CC)[CH:2]=[CH2:1]
product: CCO[C@:3]1(C=[NH:4])N(CC)[C@H:2]1[CH3:1]
bonds: broken N4-H5; formed C1-H5, C2-C3
barrier: 189 ± 3 kJ/mol
reaction energy: +26 ± 3 kJ/mol

reactant: C=C[N:1](/C(OCC)=[CH:4]\N)[CH2:2][CH3:3]
product: C=C/[N:1]=C(/OCC)[CH2:4]N.[CH2:2]=[CH2:3]
bonds: broken N1-C2, C3-H5; formed C4-H5
barrier: 240 ± 3 kJ/mol
reaction energy: +56 ± 3 kJ/mol

reactant: CCN1[NH:4][O:5]1.S=C([SH:1])[C:2]1=[CH:3]C1
product: CC[N+]([NH:4][C:2]1(C(=S)[S-:1])C[CH2:3]1)=[O:5]
bonds: broken S1-H6, N4-O5; formed C2-N4, C3-H6
barrier: 181 ± 4 kJ/mol
reaction energy: -289 ± 3 kJ/mol

reactant: C(N1NO1)[CH3:3].SC(C1=[CH:2]C1)=[S:1]
product: SC(=C1C[CH:2]1[CH2:3]CN1NO1)[SH:1]
bonds: broken C3-H4; formed S1-H4, C2-C3
barrier: 222 ± 3 kJ/mol
reaction energy: -123 ± 3 kJ/mol

reactant: O=c1[nH]o[cH:2][cH:1]1.OOC(N=[CH2:3])=[CH2:4]
product: O=C1NO[C@@H:2]2[C@H:1]1[CH2:4]C(OO)=N[CH2:3]2
bonds: formed C1-C4, C2-C3
barrier: 83 ± 4 kJ/mol
reaction energy: -200 ± 4 kJ/mol

reactant: OOC(N=[CH2:3])=[CH2:4].c1c[c:2](=[O:1])[nH]o1
product: OOC1=N[CH2:3][O:1][C:2]2(C=CON2)[CH2:4]1
bonds: formed O1-C3, C2-C4
barrier: 86 ± 4 kJ/mol
reaction energy: -101 ± 4 kJ/mol

reactant: O=c1c[cH:1]o[nH]1.OOC(N=[CH2:2])=[CH2:3]
product: O=c1c[c:1]([CH2:3]/C(=N/[CH3:2])OO)o[nH]1
bonds: broken C1-H4; formed C1-C3, H4-C2
barrier: 253 ± 4 kJ/mol
reaction energy: -127 ± 4 kJ/mol

reactant: O=c1[nH]oc[cH:1]1.OOC(N=[CH2:2])=[CH2:3]
product: O=c1[nH]oc[c:1]1[CH2:3]/C(=N/[CH3:2])OO
bonds: broken C1-H4; formed C1-C3, H4-C2
barrier: 270 ± 4 kJ/mol
reaction energy: -137 ± 4 kJ/mol